Loss of methane: 10 computed examples (gas phase, no zero-point energy; products apart; closed-shell steps only)

barrier, reaction energy in kcal/mol
C=C(/C(=C/O)CF)C(C)N | C.C=C(C=N)/C(=C/O)CF | 89 ± 2 | 11 ± 1
CSC1=NC(C)(C)NCC1 | C.CSC1=NC(C)=NCC1 | 93 ± 2 | 9 ± 1
C/C(N)=N/C1CCC1 | C.N=C=NC1CCC1 | 102 ± 1 | 21 ± 1
CC(C)(O)/C(N)=C(/N)Cl | C.CC(=O)/C(N)=C(/N)Cl | 87 ± 1 | 3 ± 1
C[C@H]1CN[C@@](C)(CF)O1 | C.CC1CN=C(CF)O1 | 92 ± 1 | 9 ± 1
C[C@H]1[C@H](Cl)C=CC1(C)C | C.CC1=CC=C(Cl)C1C | 76 ± 1 | 16 ± 1
C[O+]([BH2-]C1=NC1)CCCBr | BrCCCOBC1=NC1.C | 65 ± 1 | -30 ± 1
CC(C)[Si](C)(C)CO | C.CC(C)[Si]1(C)CO1 | 67 ± 1 | 13 ± 1
CN/C=C/[SiH](CP(C)O)OC | C.CN/C=C/[Si](=O)CP(C)O | 88 ± 1 | 11 ± 1
C/C=C/C(C)(C)CF | C.CC1=CC1(C)CF | 112 ± 2 | 49 ± 1